Lowest calculated barriers found (gas phase, no zero-point energy; relative to separate molecules; products apart, ions in contact; closed-shell steps only; machine-learned potential)

Cc1cc2oc1SCC2

| product | barrier (eV) | reaction energy (eV) | kind |
|---|---|---|---|
| CC1=CC2(CC2)OC1=S | 0.63 ± 0.03 | -2.53 ± 0.03 | [1,5] shift of a group |
| C=C1C=C(C)C2(CS2)O1 | 0.89 ± 0.03 | -2.42 ± 0.03 | [1,5] shift of a group |


CC1=C(O)CCC1O

| product | barrier (eV) | reaction energy (eV) | kind |
|---|---|---|---|
| CC1=CCC=C1O.O | 2.67 ± 0.02 | 0.45 ± 0.01 | loss of water |
| CC1=C(O)CC=C1.O | 2.73 ± 0.01 | 0.53 ± 0.01 | loss of water |
| C=C1C(=O)CCC1O.[H][H] | 2.86 ± 0.01 | 1.19 ± 0.01 | loss of hydrogen |
| C[C@@H]1C(=O)CC[C@H]1O | 3.00 ± 0.01 | -0.37 ± 0.01 |  |
| C[C@@H]1C(=O)CC[C@@H]1O | 3.03 ± 0.01 | -0.40 ± 0.01 |  |
| C[C@@]12O[C@@H]1CC[C@H]2O | 3.37 ± 0.01 | 0.55 ± 0.01 |  |
| CCC(O)C(C)=C=O | 3.72 ± 0.01 | 0.58 ± 0.01 |  |
| CC/C(O)=C(/C)C=O | 3.75 ± 0.01 | 0.19 ± 0.01 |  |


BNC(=C)C.CC1(Br)C=C1F

| product | barrier (eV) | reaction energy (eV) | kind |
|---|---|---|---|
| B/[NH+]=C(\C)CC1(F)C=C1C.[Br-] | 0.61 ± 0.03 | -0.62 ± 0.03 |  |
| BNC(=C)C[C@@]1(F)C[C@@]1(C)Br | 0.77 ± 0.03 | -2.10 ± 0.03 | addition |
| BN[C@@](C)(Br)C[C@@]1(F)C=C1C | 0.85 ± 0.03 | -1.49 ± 0.03 |  |
| C=C(C)NB[C@@]1(F)C[C@@]1(C)Br | 1.13 ± 0.03 | -2.64 ± 0.03 | addition |
| BN[C@@](C)(CBr)[C@H]1C(C)=C1F | 1.59 ± 0.03 | -0.95 ± 0.03 |  |